Calculated reaction path (gas phase, electronic energies; from a machine-learned potential, ±0.6 kcal/mol)

CC(=O)/N=C/CCO → C=CNC(C)=O.C=O (loss of formaldehyde)

17
reactant, positions in Å
C 0.2 -0.1 -2.9
C -0.8 -0.3 -1.7
O -2.0 -0.5 -1.9
N -0.2 -0.2 -0.4
C -0.8 0.4 0.5
C -0.3 0.5 1.9
C 1.1 -0.0 2.0
O 1.2 -1.4 1.8
H -0.4 -0.0 -3.8
H 0.8 -1.0 -2.9
H 0.8 0.8 -2.7
H -1.8 0.9 0.2
H -1.0 -0.1 2.5
H -0.4 1.5 2.2
H 1.8 0.5 1.4
H 1.4 0.1 3.1
H 1.0 -1.5 0.8

17
transition state, 31.7 kcal/mol above the reactant
C 0.3 -1.0 -2.4
C -0.7 -0.3 -1.6
O -1.6 0.3 -2.1
N -0.5 -0.5 -0.2
C -1.0 0.5 0.6
C -0.6 0.4 1.9
C 1.2 0.6 1.7
O 1.7 -0.3 0.9
H 0.2 -0.8 -3.5
H 0.3 -2.1 -2.3
H 1.3 -0.7 -2.1
H -1.5 1.3 0.1
H -0.5 -0.6 2.4
H -1.0 1.2 2.6
H 1.3 1.7 1.3
H 1.5 0.5 2.7
H 0.5 -0.7 0.1

17
product, 10.2 kcal/mol relative to the reactant
C 0.2 -1.1 -2.4
C -0.7 -0.2 -1.6
O -1.5 0.6 -2.0
N -0.6 -0.4 -0.2
C -1.3 0.4 0.7
C -1.1 0.3 2.0
C 2.1 0.8 1.5
O 2.2 -0.2 0.8
H 0.1 -0.9 -3.4
H 0.1 -2.1 -2.2
H 1.3 -0.8 -2.1
H -1.9 1.1 0.3
H -0.5 -0.5 2.5
H -1.7 0.9 2.7
H 2.1 1.8 1.0
H 2.0 0.8 2.6
H 0.2 -1.0 0.1

Changing bonds at start, saddle and product (Å; atoms numbered as listed): C6–C7 1.52, 1.84, 3.30; O8–H17 0.96, 1.45, 2.28; N4–H17 2.17, 1.10, 1.01


C=[N+]([O-])[O-].CO[N+](=O)[O-] → C=[N+]([O-])OC.O=[N+]([O-])[O-] (substitution at carbon)

14
reactant, positions in Å
C 0.5 -0.3 1.0
O 1.5 -0.3 1.9
N 1.3 -1.0 3.1
O 0.2 -1.6 3.2
O 2.2 -1.0 3.9
H 0.8 0.3 0.1
H -0.4 0.1 1.4
H 0.3 -1.3 0.6
C -1.4 1.1 -3.2
N -0.7 0.7 -2.0
O -1.3 -0.1 -1.2
O 0.5 1.1 -1.8
H -2.4 0.7 -3.3
H -0.8 1.7 -3.8

14
transition state, 17.5 kcal/mol above the reactant
C 0.8 0.2 0.3
O 2.0 0.0 1.8
N 1.5 -0.7 2.8
O 0.4 -1.2 2.7
O 2.2 -0.8 3.8
H 1.6 0.8 -0.1
H 0.0 0.6 0.9
H 0.8 -0.9 0.1
C -1.9 0.5 -2.6
N -1.3 0.2 -1.6
O -1.8 -0.6 -0.7
O -0.0 0.6 -1.4
H -2.9 0.2 -2.8
H -1.4 1.2 -3.3

14
product, -9.8 kcal/mol relative to the reactant
C -0.0 -0.2 0.2
O 2.8 0.6 1.5
N 2.6 -0.1 2.6
O 1.5 -0.7 2.7
O 3.5 -0.1 3.5
H 1.0 0.2 0.4
H -0.7 0.2 1.0
H -0.0 -1.3 0.2
C -2.0 0.5 -2.7
N -1.6 -0.0 -1.5
O -2.3 -0.8 -0.8
O -0.4 0.3 -1.1
H -2.9 0.2 -3.0
H -1.3 1.1 -3.1

Changing bonds at start, saddle and product (Å; atoms numbered as listed): C1–O2 1.46, 1.88, 3.24; C1–O12 3.12, 1.96, 1.44